Calculated reaction path (electronic energies, gas phase; machine-learned potential, ±2 kJ/mol)

C[C@@]1(O)N2C[C@]21C=S → CC(=O)N1C/C1=C/S

15
reactant, positions in Å
C -1.6 0.8 0.7
C -0.2 0.6 0.3
O 0.4 1.9 0.1
N 0.7 -0.3 1.0
C -0.0 -1.6 0.5
C 0.3 -0.5 -0.5
C 1.2 -0.6 -1.6
S 2.4 0.5 -1.9
H -2.1 1.5 -0.0
H -1.6 1.4 1.7
H -2.1 -0.1 0.8
H 1.3 1.7 -0.2
H -1.0 -1.7 0.8
H 0.6 -2.4 0.5
H 1.1 -1.4 -2.3

15
transition state, 63 kJ/mol above the reactant
C -1.6 0.9 0.8
C -0.1 0.7 0.5
O 0.5 1.8 0.1
N 0.7 -0.3 0.9
C -0.0 -1.6 0.5
C 0.5 -0.8 -0.5
C 1.2 -0.6 -1.7
S 2.2 0.8 -1.9
H -2.0 1.5 0.0
H -1.6 1.4 1.7
H -2.1 -0.1 0.8
H 1.4 1.5 -0.5
H -1.1 -1.7 0.7
H 0.6 -2.5 0.9
H 1.0 -1.2 -2.5

15
product, -72 kJ/mol relative to the reactant
C -1.5 0.9 1.6
C -0.4 0.9 0.6
O 0.0 1.9 -0.0
N 0.3 -0.3 0.4
C -0.3 -1.6 -0.0
C 0.7 -0.9 -0.7
C 1.5 -0.7 -1.8
S 2.5 0.7 -2.1
H -2.3 1.5 1.2
H -1.1 1.5 2.5
H -1.8 -0.1 1.9
H 1.8 1.5 -1.2
H -1.4 -1.5 -0.4
H -0.1 -2.5 0.6
H 1.5 -1.5 -2.6

Bond lengths, start to saddle to product (Å; atoms in order): C2–C6 1.51, 1.98, 2.48; O3–H12 0.97, 1.09, 2.22; S8–H12 2.34, 1.79, 1.34